Computed reactions, easiest found (gas phase, electronic energies; reactants and products apart; closed-shell steps only; machine-learned potential)

**CNC[C@@H](O)[C@@H](C)N**
  CNC/C=C(\C)N.O   reaction energy +11 ± 1 kcal/mol; barrier 76 ± 1 kcal/mol
  C.CNCC(O)C=N   reaction energy +16 ± 1 kcal/mol; barrier 87 ± 2 kcal/mol
  CC(N)C=O.CNC   reaction energy +17 ± 1 kcal/mol; barrier 92 ± 1 kcal/mol
  C=NC.CC(N)[CH-][OH2+]   reaction energy +97 ± 1 kcal/mol; barrier 97 ± 1 kcal/mol

**C/C=N/C(C)CCl**
  C=C(C)/N=C/C.Cl   reaction energy +16 ± 1 kcal/mol; barrier 61 ± 1 kcal/mol
  C/C=N/C(Cl)CC   reaction energy -2 ± 1 kcal/mol; barrier 69 ± 1 kcal/mol
  C=CCCl.CC=N   reaction energy +25 ± 1 kcal/mol; barrier 70 ± 1 kcal/mol
  C=CNC(C)CCl   reaction energy +6 ± 1 kcal/mol; barrier 70 ± 1 kcal/mol
  C/C=[NH+]/[C-](C)CCl   reaction energy +32 ± 1 kcal/mol; barrier 74 ± 1 kcal/mol

**CPCOC=S.C[SiH2]N(C)C**
  CPCOCS[SiH](C)N(C)C   reaction energy -33 ± 1 kcal/mol; barrier 42 ± 1 kcal/mol
  CPCOC(C)S[SiH2]N(C)C   reaction energy -25 ± 1 kcal/mol; barrier 49 ± 1 kcal/mol
  C[SiH2]N(C)C(OCPC)SC   reaction energy -13 ± 1 kcal/mol; barrier 60 ± 1 kcal/mol

**CC(O)C1OO1.N#C[C@@H]1O[C@H]1F**
  C[C@H](O)[C@@H]1O[O+]1[C@@H](C#N)[C@@H]([O-])F   reaction energy +39 ± 1 kcal/mol; barrier 50 ± 1 kcal/mol